Calculated reactions (gas phase, electronic energies; reactants and products apart; closed-shell steps only; from a machine-learned potential)

N#C[C@H:1]1[S:2][C@H:3]1F>>N#C/[CH:1]=[C:3](\F)[SH:2]
broken C1-S2, C3-H4; formed S2-H4
ΔE = -15 ± 2 kJ/mol, activation energy 211 ± 9 kJ/mol

N#C[C@H:1]1[S:2][C@H:3]1F>>N#C/[C:1]([SH:2])=[CH:3]\F
broken C1-H4, S2-C3; formed S2-H4
ΔE = -2 ± 2 kJ/mol, activation energy 247 ± 9 kJ/mol

* * *

N#CC1=[C:1](F)[CH2:2]1.NBOC[BH2:3]>>N#C/C(=[C:1](\F)[BH:3]COBN)[CH3:2]
broken C1-C2, B3-H4; formed C1-B3, C2-H4
ΔE = -320 ± 3 kJ/mol, activation energy 58 ± 3 kJ/mol

N#CC1=[C:1]([F:2])C1.NBOC[BH2:3]>>N#CC1=[CH:1]C1.NBOC[BH:3][F:2]
broken C1-F2, B3-H4; formed C1-H4, F2-B3
ΔE = -250 ± 3 kJ/mol, activation energy 98 ± 3 kJ/mol

* * *

CN(C12N=S1O2)[CH3:1].C[C@@H]1[C:2]2=C(F)[C@@H:3]12>>C[C@@H]1[C@H:2]([CH2:1]N(C)[C@]23N=S2O3)C(F)=[CH:3]1
broken C1-H4, C2-C3; formed C1-C2, H4-C2
ΔE = -308 ± 4 kJ/mol, activation energy 127 ± 4 kJ/mol

* * *

CC1OS[C:2]1=[CH2:1].FC(F)(n1nccn1)[NH2:3]>>C[C@H]1OS[C@H:2]1[CH2:1][NH:3]C(F)(F)n1nccn1
broken N3-H4; formed C1-N3, C2-H4
ΔE = -67 ± 4 kJ/mol, activation energy 261 ± 4 kJ/mol

* * *

O=NC(=S)[CH:1]1O[CH2:2]1>>O=N/C([S-])=[CH:1]/[O+]=[CH2:2]
broken C1-C2
ΔE = 117 ± 9 kJ/mol, activation energy 171 ± 9 kJ/mol

S=[C:2](N=[O:1])[CH:3]1[CH2:4][O:5]1>>S=[C:2]=N[O:1][CH2:4][CH:3]=[O:5]
broken C2-C3, C4-O5; formed O1-C4
ΔE = -119 ± 9 kJ/mol, activation energy 187 ± 9 kJ/mol

C1O[CH:3]1C(N=[O:1])=[S:2]>>C1O[C:3]12/C(=N\[OH:1])[S:2]2
broken C3-H4; formed O1-H4, S2-C3
ΔE = -5 ± 9 kJ/mol, activation energy 189 ± 9 kJ/mol

O=NC(=[S:1])[CH:2]1C[O:3]1>>O=NC1=[CH:2]C[O:3][S:1]1
broken C2-O3; formed S1-O3
ΔE = -52 ± 9 kJ/mol, activation energy 201 ± 9 kJ/mol

* * *

C=C[C:1](C)(C#[C:3]CC)[Cl:2]>>C=C[C:1](C)=C=[C:3](CC)[Cl:2]
broken C1-Cl2; formed Cl2-C3
ΔE = -19 ± 3 kJ/mol, activation energy 183 ± 3 kJ/mol

C=C[C:1](C#CCC)([CH3:2])[Cl:3]>>C=C[C:1](C#CCC)=[CH2:2].[ClH:3]
broken C1-Cl3, C2-H4; formed Cl3-H4
ΔE = 49 ± 3 kJ/mol, activation energy 194 ± 3 kJ/mol

C=C[C:1](C)(C#C[CH2:3]C)[Cl:2]>>C=C[C:1](C)=C=C=[CH:3]C.[ClH:2]
broken C1-Cl2, C3-H4; formed Cl2-H4
ΔE = 76 ± 3 kJ/mol, activation energy 199 ± 3 kJ/mol

CC(Cl)([CH:2]=[CH2:1])[C:3]#C[CH2:4]C>>C[C@@]1(Cl)[C@H:2]([CH3:1])[C:3]1=C=[CH:4]C
broken C4-H5; formed C1-H5, C2-C3
ΔE = 52 ± 3 kJ/mol, activation energy 228 ± 3 kJ/mol

CC(Cl)([CH:2]=[CH2:1])[C:3]#C[CH2:4]C>>C[C@@]1(Cl)[C@@H:2]([CH3:1])[C:3]1=C=[CH:4]C
broken C4-H5; formed C1-H5, C2-C3
ΔE = 54 ± 3 kJ/mol, activation energy 228 ± 3 kJ/mol

CC[C:4]#C[C:3](C)(Cl)[CH:2]=[CH2:1]>>CC[CH:4]=C=[C:3](C)Cl.[CH:1]#[CH:2]
broken C1-H5, C2-C3; formed C4-H5
ΔE = 162 ± 3 kJ/mol, activation energy 297 ± 3 kJ/mol

* * *

CC(N)/[C:1](C)=[CH:2]/N>>C[C@H](N)[C@H:1](C)[C:2]N
broken C2-H3; formed C1-H3
ΔE = 134 ± 2 kJ/mol, activation energy 268 ± 2 kJ/mol

CC(N)/[C:1](C)=C/[NH2:2]>>C[C@H](N)[C@@H:1](C)C=[NH:2]
broken N2-H3; formed C1-H3
ΔE = -9 ± 2 kJ/mol, activation energy 298 ± 2 kJ/mol

C/C(=C\[NH2:1])[CH:2](C)[NH2:3]>>C/C(C=[NH:1])=[CH:2]\C.[NH3:3]
broken N1-H4, C2-N3; formed N3-H4
ΔE = 36 ± 2 kJ/mol, activation energy 318 ± 2 kJ/mol

CC(/[C:1](C)=[CH:2]/N)[NH2:3]>>C[C@H]1[C@@:1](C)([CH2:2]N)[NH:3]1
broken N3-H4; formed C1-N3, C2-H4
ΔE = 49 ± 2 kJ/mol, activation energy 335 ± 2 kJ/mol

* * *

CC(/C=[CH:2]\Cl)=[CH2:1].OS[CH:4]=[NH:3]>>CC1=C[C@@H:2](Cl)[NH:3][C@H:4](SO)[CH2:1]1
formed C1-C4, C2-N3
ΔE = -159 ± 3 kJ/mol, activation energy 114 ± 3 kJ/mol